Computed barriers and reaction energies (gas phase, electronic energies; reactants and products apart; closed-shell steps only)

CC1[CH2:1][P:2]1N[NH2:3]>>CC1[CH2:1][NH2+:3]N[P-:2]1
broken C1-P2; formed C1-N3
energy change 30.9 ± 0.4 kcal/mol, barrier 52.8 ± 0.4 kcal/mol

CC1[CH2:1][P:2]1[NH:3]N>>CC([CH3:1])/[P:2]=[N:3]/N
broken C1-P2, N3-H4; formed C1-H4
energy change -4.9 ± 0.4 kcal/mol, barrier 56.8 ± 2.1 kcal/mol

C[CH:1]1C[P:2]1[NH:3][NH2:4]>>C[CH:1]1C[P:2]([NH2:4])[NH:3]1
broken C1-P2, N3-N4; formed C1-N3, P2-N4
energy change -40.7 ± 0.4 kcal/mol, barrier 59.5 ± 0.5 kcal/mol

C[CH:1]1[CH2:2][P:3]1NN>>C[CH2:1]/[CH:2]=[P:3]\NN
broken C1-P3, C2-H4; formed C1-H4
energy change -0.9 ± 0.4 kcal/mol, barrier 64.0 ± 0.4 kcal/mol

---

C1CC(=[O:1])[NH:2]S1.[O-]C1=[C:3]=[NH+]NC1>>O=C1CNN[CH:3]1[O:1]C1=[N:2]SCC1
broken N2-H4; formed O1-C3, H4-C3
energy change -38.2 ± 0.8 kcal/mol, barrier -1.0 ± 0.8 kcal/mol

O=C1NSC[CH2:1]1.[O-]C1=[C:2]=[NH+]NC1>>O=C1NSC[C@@H:1]1[C@@H:2]1NNCC1=O
broken C1-H3; formed C1-C2, H3-C2
energy change -51.8 ± 0.8 kcal/mol, barrier 16.5 ± 0.9 kcal/mol

---

C[C@H]1C[C@H:3]([S:2][CH3:1])C(Cl)=[C:4]1N>>C[C@H]1C[CH:3]=C(Cl)[C@H:4]1N.[CH2:1]=[S:2]
broken C1-H5, S2-C3; formed C4-H5
energy change 35.7 ± 0.7 kcal/mol, barrier 49.9 ± 0.7 kcal/mol

C[C@@H]1C(N)=C(Cl)[C@@H:2]([S:1]C)[CH2:3]1>>CC1C(N)=C(Cl)[CH:2]=[CH:3]1.C[SH:1]
broken S1-C2, C3-H4; formed S1-H4
energy change 23.3 ± 0.7 kcal/mol, barrier 57.2 ± 2.1 kcal/mol

CS[C@H:1]1C[C@H:2]([CH3:3])C(N)=C1Cl>>CS[C:1]1=C(Cl)C(N)=[CH:2]C1.[CH4:3]
broken C1-H4, C2-C3; formed C3-H4
energy change 18.8 ± 0.7 kcal/mol, barrier 81.2 ± 0.7 kcal/mol

---

C=C1[C@@H:1](N)C=C[C@@H:2]1[OH:3]>>C=C1[C:1](N)=CC=[CH:2]1.[OH2:3]
broken C1-H4, C2-O3; formed O3-H4
energy change -0.4 ± 0.6 kcal/mol, barrier 63.0 ± 0.6 kcal/mol

C=C1[C@@H:1]([NH2:2])C=C[C@@H:3]1O>>C=C1[CH:1]=CC=[C:3]1O.[NH3:2]
broken C1-N2, C3-H4; formed N2-H4
energy change 3.9 ± 0.6 kcal/mol, barrier 69.1 ± 2.1 kcal/mol

C=[C:1]1[C@@H](N)C=C[C@@H:2]1[OH:3]>>C=[CH:1]C(N)/C=C\[CH:2]=[O:3]
broken C1-C2, O3-H4; formed C1-H4
energy change 7.3 ± 0.6 kcal/mol, barrier 84.5 ± 0.6 kcal/mol

---

C[C:1]1([OH:2])SC[S:3]1>>C[C:1](SC[SH:3])=[O:2]
broken C1-S3, O2-H4; formed S3-H4
energy change -11.2 ± 0.4 kcal/mol, barrier 38.8 ± 0.4 kcal/mol

C[C:1]1(O)[S:2][CH2:3][S:4]1>>C[C:1](O)=[S:2].[CH2:3]=[S:4]
broken C1-S4, S2-C3
energy change 18.4 ± 0.4 kcal/mol, barrier 40.3 ± 0.5 kcal/mol

C1S[C:2]([CH3:1])([OH:3])S1>>C1S[C:2](=[CH2:1])S1.[OH2:3]
broken C1-H4, C2-O3; formed O3-H4
energy change 17.0 ± 0.4 kcal/mol, barrier 71.0 ± 0.5 kcal/mol

---

CC(C)(CO)C[CH2:1]C=[NH:2]>>CC(C)(CO)C/[CH:1]=C/[NH2:2]
broken C1-H3; formed N2-H3
energy change -0.3 ± 0.6 kcal/mol, barrier 90.8 ± 0.7 kcal/mol

CC(C)(C[OH:1])C[CH2:2][CH:3]=N>>CC(C)(C[O:1][CH:3]=N)C[CH3:2]
broken O1-H4, C2-C3; formed O1-C3, C2-H4
energy change -6.6 ± 0.6 kcal/mol, barrier 96.2 ± 0.6 kcal/mol

CC(C)(CO)C[CH2:1][CH:2]=[NH:3]>>CC(C)(CO)C[CH3:1].[CH:2]#[N:3]
broken C1-C2, N3-H4; formed C1-H4
energy change 8.2 ± 0.6 kcal/mol, barrier 102.0 ± 0.7 kcal/mol

C[C:1](C)([CH2:2]O)[CH2:3]CC=N>>C[C:1](C)=[CH:2]O.N=CC[CH3:3]
broken C1-C3, C2-H4; formed C3-H4
energy change 17.9 ± 0.6 kcal/mol, barrier 116.8 ± 0.6 kcal/mol

---

C/C(Br)=C/[C:1]1(C)C=C[S:2]1>>C/C(Br)=C/[C:1](C)=C/C=[S:2]
broken C1-S2
energy change -8.2 ± 0.7 kcal/mol, barrier 24.0 ± 0.6 kcal/mol

C/C(Br)=C/[C:1]1(C)C=C[S:2]1>>C/C(Br)=C/[C:1](C)=C\C=[S:2]
broken C1-S2
energy change -8.2 ± 0.7 kcal/mol, barrier 26.2 ± 0.7 kcal/mol

---

BrCCOCC(=[NH:1])[OH:2]>>BrCCOCC([NH2:1])=[O:2]
broken O2-H3; formed N1-H3
energy change -13.0 ± 0.6 kcal/mol, barrier 35.4 ± 0.6 kcal/mol

N=C(O)CO[CH2:1][CH2:2][Br:3]>>N=C(O)CO[CH:1]=[CH2:2].[BrH:3]
broken C1-H4, C2-Br3; formed Br3-H4
energy change 16.7 ± 0.6 kcal/mol, barrier 62.2 ± 0.6 kcal/mol

N=C(O)C[O:1][CH2:2][CH2:3]Br>>Br[CH:3]=[CH2:2].N=C(O)C[OH:1]
broken O1-C2, C3-H4; formed O1-H4
energy change 17.9 ± 0.6 kcal/mol, barrier 72.5 ± 0.6 kcal/mol

O[C:2](COC[CH2:3]Br)=[NH:1]>>O[C@@:2]1([NH2:1])COC[C@@H:3]1Br
broken C3-H4; formed N1-H4, C2-C3
energy change -2.8 ± 0.6 kcal/mol, barrier 80.6 ± 0.6 kcal/mol

N=[C:1]([OH:2])[CH2:3]OCCBr>>BrCCO[CH3:3].N=[C:1]=[O:2]
broken C1-C3, O2-H4; formed C3-H4
energy change 5.9 ± 0.6 kcal/mol, barrier 88.9 ± 0.6 kcal/mol